Isomers by computed energy, kJ/mol (gas phase, electronic energies; best shapes found)

COCC(O)C(=O)O < OC1COCC1(O)O < COCC1OC1(O)O
0, 29 ± 1, 127 ± 1

C/C=C/C(C)C(=O)O < CC(C(=O)O)C1CC1 < CC(=C(O)O)C1CC1
0, 30 ± 1, 129 ± 1

CC(C)P(F)C=O < CC(C)PC(=O)F < CC(C)/P=C(/O)F
0, 19 ± 2, 107 ± 2

N#COC1(O)N=CCO1 < N#COC(=O)OCC=N < N#COC(=O)O/C=C/N < N#COC1(O)NC=CO1
0, 6 ± 3, 18 ± 3, 22 ± 3

C[C@H]1C[C@@H](CCl)C(=O)O1 < C[C@H]1C[C@H](CCl)C(=O)O1 < O=C1OCCCC1CCl < C=CCC(CCl)C(=O)O < OC1(O)C=CCC1CCl ≈ OC1(O)CC=CC1CCl < CC1CC(CCl)=C(O)O1 < C=CCC(CCl)=C(O)O
0, 3 ± 3, 28 ± 3, 52 ± 3, 75 ± 3, 75 ± 3, 95 ± 3, 141 ± 3

COc1ccc(CCC(=O)O)cc1 < COC1=C[C@H]2OC(=O)CC[C@@H]2C=C1 < COC1=CC=C2CCC(=O)OC1C2
0, 120 ± 2, 175 ± 2